Ring closure (ring of 4), calculated (electronic energies, gas phase; ±0.7 kcal/mol)

(reaction energy; kcal/mol)
CO/N=C1\CON(S)C1=C=O → CON1C(=O)C2=C1CON2S: 27.0
C/C=C(/N=C(C)C)C(C)SC → CS[C@H](C)C1=NC(C)(C)[C@H]1C: -0.1
C=C(N=N)C(N)=S → NC(=S)C1=NNC1: 2.1
C/C=C(C)\C(C)=N\C#N → CC1=C(C)N(C#N)C1C: 13.0
C=C/C=C/OP1=NC=[BH-][NH+]=1 → [BH-]1=CN=P(OC2C=CC2)=[NH+]1: 11.0
C=C(/C=C/C(C)S)CS → C[C@H](S)[C@@H]1C=C(CS)C1: 8.4